C1CO1 with 16 partners: lowest computed barriers found (gas phase, electronic energies; reactants and products apart; closed-shell steps only)

- formaldehyde oxide → OOC[O+]1[CH-]C1 (barrier 52 ± 1 kJ/mol, reaction energy 43 ± 1 kJ/mol)
- methylenetrimethylphosphorane → C[PH](C)(C)CCC=O (barrier 86 ± 2 kJ/mol, reaction energy -80 ± 2 kJ/mol)
- N,N-dimethylvinylamine → C=C[N+](C)(C)CC[O-] (barrier 155 ± 2 kJ/mol, reaction energy 75 ± 2 kJ/mol)
- methyl vinyl ether → COCCCC=O (barrier 173 ± 1 kJ/mol, reaction energy -194 ± 1 kJ/mol)
- formic acid → O=COCCO (barrier 191 ± 1 kJ/mol, reaction energy -121 ± 1 kJ/mol)
- methyl hydroperoxide → COOCCO (barrier 197 ± 1 kJ/mol, reaction energy -135 ± 1 kJ/mol)
- hydrogen sulfide → OCCS (barrier 199 ± 2 kJ/mol, reaction energy -148 ± 1 kJ/mol)
- hydrogen peroxide → OCCOO (barrier 199 ± 1 kJ/mol, reaction energy -134 ± 1 kJ/mol)
- water → OCCO (barrier 213 ± 1 kJ/mol, reaction energy -108 ± 1 kJ/mol)
- silane → C=C.O[SiH3] (barrier 215 ± 3 kJ/mol, reaction energy -213 ± 1 kJ/mol)
- pyrrole → OCCn1cccc1 (barrier 222 ± 2 kJ/mol, reaction energy -146 ± 2 kJ/mol)
- cyclopentadiene → C1=C[C@H]([C@H]2CO2)CC1 (barrier 224 ± 1 kJ/mol, reaction energy -95 ± 1 kJ/mol)
- 1,3-butadiene → C/C=C\CC1CO1 (barrier 235 ± 1 kJ/mol, reaction energy -104 ± 1 kJ/mol)
- 2-methoxybutadiene → C=C(OC)C1CCOC1 (barrier 237 ± 8 kJ/mol, reaction energy -187 ± 2 kJ/mol)
- ethanol → CC=O.CCO (barrier 244 ± 8 kJ/mol, reaction energy -110 ± 1 kJ/mol)
- hydrogen cyanide → N#CCCO (barrier 247 ± 1 kJ/mol, reaction energy -184 ± 1 kJ/mol)